Calculated reactions, lowest barriers found (gas phase, no zero-point energy; relative to separate molecules; machine-learned potential, ±0.6 kcal/mol)

product, barrier, reaction energy (kcal/mol)

From C=CC=O.c1cc[nH]c1
O=C[C@H]1C[C@@H]2C=C[C@H]1N2	14.4	-3.5
O=C[C@H]1C[C@H]2C=C[C@@H]1N2	20.9	-2.5
C1=CO[C@H]2NC=C[C@H]2C1	26.9	-5.8
C1=CO[C@H]2C=CN[C@H]2C1	27.9	-1.8
O/C=C\Cc1ccc[nH]1	28.1	-18.7
C=C[C@H]1O[C@@H]2C=C[C@H]1N2	28.1	+13.7
O/C=C\Cc1cc[nH]c1	35.7	-16.5
C=C[C@H](O)[C@H]1C=CN=C1	38.0	+5.5
O=C=CCC1CC=CN1	46.9	+1.2
C=CC(O)n1cccc1	48.6	-10.1
C[C@H](C=O)[C@@H]1C=CN=C1	49.3	-5.2
C=CC(=O)C1C=CCN1	51.2	+0.2
O=C=CCC1C=CNC1	52.9	+2.4
O=CCCn1cccc1	58.1	-18.5
C=C(C=O)C1C=CCN1	62.4	+1.9